[1,4] hydrogen shift, calculated barrier (gas phase, electronic energies; closed-shell steps only; from a machine-learned potential)

(barrier; eV)
C=NC1=C=C(N(C)N)C=C=N1 → C=NC1=[N+]=C=CC(N(C)[NH-])=C1: 1.01 ± 0.09
CCN/C=C/N(C)CO → CCNC[CH-]/[N+](C)=C\O: 2.45 ± 0.03
C/C=C(O)/C(=C/CCO)SC → C=[S+][C-](CCCO)/C(O)=C/C: 3.36 ± 0.09
C=C(OC=O)C(S)=C=N → C=C(OC=O)C([S-])=C=[NH2+]: 1.89 ± 0.03
C=C1OCSCC1=O → CC1=C([O-])C=[S+]CO1: 3.40 ± 0.02
C=C=C1C=CNC1=O → C#CC1=C([O-])[NH+]=CC1: 3.99 ± 0.03